Isomers, calculated energies in kcal/mol (electronic energies, gas phase; best shapes found; from a machine-learned potential)

CC[C@@H]1C(=O)NS[C@H]1C(C)C < CCCC(=O)NSC=C(C)C < CCC(C(=N)O)C(C)(C)C=S < CC/C=C(/O)NSC=C(C)C
0.0, 12.8 ± 0.8, 17.4 ± 0.8, 35.2 ± 0.8

O=CC1=CC=CC1 < O=CC1C=CC=C1 < C1=C[C@@H]2O[C@@H]3[C@H]1[C@@H]32
0.0, 6.3 ± 0.3, 48.4 ± 0.3

FC1=C2CCC2CC=C1 < FC1=CCCC2=C1CC2 < FC1=C2CC=C2CCC1 < C=C/C(F)=C1/CCC1=C < F[C@@H]1[C@H]2CC=C3CC[C@]312
0.0, 2.3 ± 0.6, 3.0 ± 0.6, 14.3 ± 0.6, 25.4 ± 0.6

N[C@H]1CC[C@H](O)CC1 < N[C@@H]1CCC[C@@H](O)C1 < CC(N)CCCC=O < CCCC(N)CC=O < CCCC(O)CC=N < CC(O)CCCC=N
0.0, 0.2 ± 0.6, 11.1 ± 0.6, 13.0 ± 0.6, 13.6 ± 0.6, 16.5 ± 0.6